Calculated start, saddle point and product (gas phase, no zero-point energy; from a machine-learned potential, ±2 kJ/mol)

C[C@@H]1[C@@H](C)PO[C@H]1O → C[C@@H](C=O)[C@@H](C)PO

19
reactant, positions in Å
C 0.653 0.190 2.057
C 0.842 0.370 0.552
P 1.616 -1.120 -0.226
O 0.168 -1.726 -0.765
C -0.961 -0.896 -0.530
O -1.686 -1.381 0.567
C -0.484 0.519 -0.220
C -0.325 1.322 -1.504
H 0.146 1.058 2.481
H 1.612 0.078 2.558
H 0.045 -0.687 2.271
H 1.479 1.236 0.362
H 2.033 -0.454 -1.413
H -1.568 -0.941 -1.437
H -1.879 -2.306 0.397
H -1.231 0.992 0.420
H -1.278 1.406 -2.026
H 0.387 0.851 -2.181
H 0.030 2.328 -1.286

19
transition state, 183 kJ/mol above the reactant
C 0.493 0.168 2.092
C 0.752 0.324 0.593
P 1.543 -1.196 -0.120
O 0.125 -1.854 -0.698
C -1.232 -0.740 -0.503
O -1.712 -1.473 0.461
C -0.533 0.573 -0.224
C -0.276 1.331 -1.520
H 0.036 1.074 2.490
H 1.424 -0.009 2.629
H -0.187 -0.658 2.288
H 1.439 1.160 0.434
H 1.956 -0.608 -1.339
H -1.700 -0.815 -1.491
H -0.666 -2.149 0.142
H -1.230 1.140 0.402
H -1.207 1.510 -2.056
H 0.385 0.767 -2.180
H 0.188 2.294 -1.318

19
product, +36 kJ/mol relative to the reactant
C 0.314 -0.095 2.047
C 0.660 0.326 0.618
P 1.730 -0.955 -0.157
O 0.577 -2.007 -0.718
C -1.673 -0.286 -0.196
O -2.486 -0.433 0.687
C -0.595 0.781 -0.168
C -0.296 1.257 -1.582
H -0.315 0.655 2.527
H 1.220 -0.223 2.637
H -0.239 -1.033 2.060
H 1.323 1.201 0.663
H 1.961 -0.261 -1.366
H -1.693 -0.928 -1.092
H 0.800 -2.904 -0.465
H -1.023 1.602 0.415
H -1.171 1.741 -2.017
H -0.019 0.425 -2.229
H 0.523 1.975 -1.587

Changing bonds at start, saddle and product (Å; atoms numbered as listed): O4-C5 1.42, 1.77, 2.88; O6-H15 0.96, 1.29, 4.27; O4-H15 2.42, 1.19, 0.96